[1,3] shift of a group, calculated reaction energy and barrier (gas phase, no zero-point energy; closed-shell steps only; machine-learned potential)

reaction energy, barrier in kcal/mol
- CC1OCNC(=S)N1Br → CC1N=C(SBr)NCO1: -16.9 ± 0.6, 25.1 ± 2.1
- COC(=C=C=S)ON → COC(=O)C(N)=C=S: -62.8 ± 0.6, 40.1 ± 2.1
- O=C(O)N(Br)Br → O/C(=N\Br)OBr: +19.3 ± 0.4, 44.6 ± 2.0
- O=C(O)N[N+](=O)[O-] → N=C(O)O[N+](=O)[O-]: +30.8 ± 0.5, 47.8 ± 0.5
- O=C=C1C(Cl)N1O → O=C(Cl)C1=CN1O: +3.6 ± 0.6, 48.5 ± 0.5
- O=C(O)N(C(=O)O)C(F)F → O=C(O)O/C(O)=N/C(F)F: +24.1 ± 0.7, 51.7 ± 0.7
- CSN(C(C)=O)C(=O)O → CSO/C(O)=N/C(C)=O: +16.8 ± 0.6, 59.9 ± 0.6
- CC#CO/C=C1/CCB1C → CB1CC/C1=C\C(C)=C=O: -42.1 ± 0.7, 60.8 ± 0.8
- CC(C)N(C=O)C(=O)O → CC(C)O/C=N/C(=O)O: +14.3 ± 0.6, 63.5 ± 0.7
- C=C(C/N=C\O)OC → CCC(=O)C/N=C\O: -22.2 ± 0.6, 75.3 ± 2.1